Easiest reactions found, calculated (gas phase, no zero-point energy; reactants and products apart; closed-shell steps only; from a machine-learned potential)

**C#CC(OC)SC(=C)CBr**

| product | barrier (kJ/mol) | reaction energy (kJ/mol) | kind |
|---|---|---|---|
| COC=C=CCC(=S)CBr | 102 ± 3 | -32 ± 3 | [3,3] sigmatropic shift |

**CC(=O)CN(O)C(C)=S**

| product | barrier (kJ/mol) | reaction energy (kJ/mol) | kind |
|---|---|---|---|
| CC1=[N+]([O-])CC(C)(O)S1 | 141 ± 3 | 20 ± 3 |  |
| CC1=CN(O)C(C)(S)O1 | 201 ± 3 | 66 ± 3 |  |
| C=C1SC(C)(O)CN1O | 209 ± 3 | 49 ± 3 |  |
| C=C(C)O.CC(=S)N=O | 231 ± 3 | 213 ± 9 |  |
| CC(=O)/C=N\C(C)=S.O | 261 ± 3 | -42 ± 3 | loss of water |
| CC(=S)N(O)/C=C(/C)O | 263 ± 3 | 21 ± 3 |  |
| CC(=S)N(O)/C=C(\C)O | 291 ± 3 | 45 ± 3 | [1,3] hydrogen shift |

**CNCN1OC1C**

| product | barrier (kJ/mol) | reaction energy (kJ/mol) | kind |
|---|---|---|---|
| CNCN(C)C=O | 159 ± 9 | -246 ± 2 |  |
| CNCNC(C)=O | 166 ± 9 | -285 ± 2 |  |
| CC=O.CNC=N | 170 ± 2 | -179 ± 2 | loss of acetaldehyde |
| CN/C=N/C(C)O | 185 ± 9 | -235 ± 2 |  |
| CN/C=N\C(C)O | 212 ± 2 | -219 ± 2 |  |
| C=CN(O)CNC | 282 ± 2 | -19 ± 2 |  |

**C#CC(=O)NS.C/N=C(\C)NS**

| product | barrier (kJ/mol) | reaction energy (kJ/mol) | kind |
|---|---|---|---|
| C/N=C(\CC=C=C(O)NS)NS | 257 ± 4 | -13 ± 4 | addition |

**C/C=C/C=C(\N)CC**

| product | barrier (kJ/mol) | reaction energy (kJ/mol) | kind |
|---|---|---|---|
| CC/C=C\C(=N)CC | 135 ± 2 | 12 ± 2 | [1,5] hydrogen shift |
| CC[C@@]1(N)C=C[C@@H]1C | 224 ± 2 | 67 ± 2 | ring closure (ring of 4) |
| C/C=C(\[NH3+])[CH-]/C=C/C | 332 ± 2 | 254 ± 2 | [1,3] hydrogen shift |
| C=C/C=C/C(N)CC | 397 ± 2 | 35 ± 2 | [1,5] hydrogen shift |

**BCC(C)=C=C.FCBr**

| product | barrier (kJ/mol) | reaction energy (kJ/mol) | kind |
|---|---|---|---|
| C=C=C(C)CBF.CBr | 188 ± 3 | -243 ± 3 |  |
| BCC(=C=C)CCBr.F | 408 ± 3 | -69 ± 3 |  |